Loss of formaldehyde: 6 computed examples (gas phase, no zero-point energy; reactants and products apart; closed-shell steps only)

barrier, reaction energy in kJ/mol
CO[C@]1([C@@H](C)S)OCC=C1F → C=O.CC(S)C1=C(F)CCO1: 223 ± 3, 77 ± 3
C=[N+]=[N-].COCOCS(C)(=O)=O → C=O.COCOCS(C)=O.N#N: 272 ± 4, -149 ± 4
CC(=O)/C=C/C(S)C=O → C=O.CC(=O)/C=C/C=S: 291 ± 3, 103 ± 3
COCOCC1CC1 → C=O.COCC1CC1: 313 ± 1, 72 ± 1
COCCOCOC → C=O.CCOCOC: 386 ± 8, 30 ± 1
N=CC([SiH3])CO → C=O.N=CC[SiH3]: 395 ± 2, 86 ± 2